Calculated reaction energies (gas phase, electronic energies; reactants and products apart; ±4 kJ/mol)

**C=CC(=O)Cc1ccco1.CS**
* CSC/C=C(\O)Cc1ccco1, energy change -69 kJ/mol  (addition)
* C=CC(=O)C[C@H]1C=C[C@H](SC)O1, energy change -17 kJ/mol  (addition)
* C=CC(=O)SC.Cc1ccco1, energy change -39 kJ/mol